Isomers, calculated energies in kcal/mol (electronic energies, gas phase; best shapes found; ±0.6 kcal/mol)

| isomer | energy |
|---|---|
| C=C(O)CCC(N)=O | 0.0 |
| NC1(O)CCC(=O)C1 | 1.6 |
| NC1(O)C=C(O)CC1 | 12.7 |
| C=C(O)CCC(=N)O | 14.1 |
| N[C@]12CC[C@](O)(C1)O2 | 23.5 |

| isomer | energy |
|---|---|
| C=C=CC1(C)C(=C)N=C1C | 0.0 |
| C#C[C@]1(C)C(C)=N[C@H]1C=C | 3.0 |
| C#CC(C)(C=C=C)C(C)=N | 10.5 |